CP(C)c1ccc[nH]1 with 9 partners: lowest calculated barriers found (electronic energies, gas phase; relative to separate molecules; products in contact; closed-shell steps only; machine-learned potential, ±0.8 kcal/mol)

formaldehyde oxide: CP(C)[C@@]12NC=C[C@@H]1COO2, barrier -0.1 kcal/mol, ΔE -45.3 kcal/mol
nitrone: CN1CP(C)(C)(c2ccc[nH]2)O1, barrier 6.6 kcal/mol, ΔE -13.8 kcal/mol
hydrogen bromide: CP(C)C1=[NH+]CC=C1.[Br-], barrier 11.9 kcal/mol, ΔE 1.8 kcal/mol
formonitrile oxide: CP(C)C1=C[C@@H]2C=NO[C@@H]2N1, barrier 17.5 kcal/mol, ΔE -25.4 kcal/mol
acetic acid: CC(=O)OC1CC=C(P(C)C)N1, barrier 33.5 kcal/mol, ΔE 6.0 kcal/mol
hydrogen cyanide: CP(C)[C@@]12C=C[C@@H](C=N1)N2, barrier 36.2 kcal/mol, ΔE 24.7 kcal/mol
silane: CP(C)[C@@H]1C=C[C@@H]([SiH3])N1, barrier 42.0 kcal/mol, ΔE 4.5 kcal/mol
phosphine: CP(C)C1(P)C=CCN1, barrier 43.8 kcal/mol, ΔE 7.0 kcal/mol
1-methoxybutadiene: COC/C=C/Cn1cccc1P(C)C, barrier 74.9 kcal/mol, ΔE -12.8 kcal/mol